Computed activation energies (gas phase, no zero-point energy; relative to separate molecules; closed-shell steps only; from a machine-learned potential)

From CO[C@](C)(Cl)C[C@@H](C)O
- C/C=C/C(C)(Cl)OC.O: Ea = 67.5 ± 0.6 kcal/mol
- C/C=C/C(C)(O)OC.Cl: Ea = 69.0 ± 0.6 kcal/mol
- C/C=C\C(C)(Cl)OC.O: Ea = 71.3 ± 0.6 kcal/mol
- C=CCC(C)(Cl)OC.O: Ea = 73.5 ± 0.6 kcal/mol
- CC=O.COC(C)(C)Cl: Ea = 96.5 ± 0.7 kcal/mol
- C.COC(C)(Cl)CC=O: Ea = 98.4 ± 0.7 kcal/mol

From C[SiH2]C(O)=C=S
- C[SiH2]SC#CO: Ea = 32.3 ± 0.4 kcal/mol
- C/[SiH]=C(\O)[C]S: Ea = 49.0 ± 0.5 kcal/mol
- C[SiH]1OC1=C=S.[H][H]: Ea = 63.7 ± 0.5 kcal/mol
- C[SiH2]OC=C=S: Ea = 65.0 ± 0.5 kcal/mol
- C[SiH2]C#CSO: Ea = 72.1 ± 2.1 kcal/mol
- CSC1=C(O)[SiH2]1: Ea = 77.7 ± 0.6 kcal/mol

From C=C(N)C(CC)CCN
- CCC(CCN)C(C)=N: Ea = 67.5 ± 0.6 kcal/mol
- C=C([NH3+])[C-](CC)CCN: Ea = 78.3 ± 0.6 kcal/mol

From C=C/C=C\C(=O)OC(F)(F)F
- FC(F)(F)OC1=CC=CCO1: Ea = 31.9 ± 0.8 kcal/mol
- O=C(OC(F)(F)F)C1C=CC1: Ea = 45.6 ± 0.8 kcal/mol
- O=C=C/C=C\COC(F)(F)F: Ea = 49.0 ± 0.8 kcal/mol
- C=C=C/C=C(\O)OC(F)(F)F: Ea = 51.6 ± 0.8 kcal/mol
- FC(F)(F)O[C@]12CC=C[C@H]1O2: Ea = 56.0 ± 0.8 kcal/mol
- C=C=CC=C=O.OC(F)(F)F: Ea = 66.5 ± 0.8 kcal/mol

From C=C([SiH3])CO.CC(S)/C=N/O
- C[C@H](S)[C@@H](N=O)[C@@](C)([SiH3])CO: Ea = 43.2 ± 0.8 kcal/mol
- C=C(CO)[SiH2]O.CC(S)C=N: Ea = 65.0 ± 0.8 kcal/mol

From N=C1CC[C@]2(O)C[C@@H]2C1
- CC1CC(=N)CCC1=O: Ea = 65.8 ± 2.1 kcal/mol
- NC1=C[C@H]2C[C@@]2(O)CC1: Ea = 66.0 ± 0.6 kcal/mol
- N=C1CCCC(=O)CC1: Ea = 68.6 ± 0.6 kcal/mol
- CCC(=N)CC1CC1=O: Ea = 99.1 ± 0.6 kcal/mol